[R]CCCl with hydrogen cyanide (addition): computed barriers for 5 substituents R (gas phase, electronic energies; relative to separate molecules; closed-shell steps only; lowest routes found; machine-learned potential)

R = bromo: C#N.ClCCBr → N=CC(Br)CCl

| R | barrier (kcal/mol) | reaction energy (kcal/mol) |
|---|---|---|
| trimethylsilyl | 89.4 ± 0.7 | -9.7 ± 0.6 |
| 4-chlorophenyl | 89.7 ± 0.9 | -6.7 ± 0.8 |
| methyl | 92.2 ± 0.4 | -9.2 ± 0.4 |
| bromo | 93.6 ± 0.4 | -7.0 ± 0.4 |
| H | 94.9 ± 0.4 | -8.2 ± 0.4 |